Isomers by computed energy, eV (gas phase, electronic energies; best shapes found; ±0.03 eV)

| isomer | energy |
|---|---|
| COC(=O)C(C)(N)O | 0.00 |
| CO[C@@]1(O)O[C@]1(C)N | 1.26 |
| CO[C@@]1(O)N[C@@]1(C)O | 1.54 |

| isomer | energy |
|---|---|
| COP(OC)OCC(C)=O | 0.00 |
| COCC1COP(OC)O1 | 0.15 |
| COP(OC)O/C=C\CO | 0.69 |
| COP(OC)O/C=C/CO | 0.70 |
| COP(OC)OCC1CO1 | 1.24 |